Computed reactions, easiest found (gas phase, no zero-point energy; reactants and products apart; closed-shell steps only)

Reactions of C/N=C/N(C)C(C)N
* C/N=C/NC.CC=N, Ea = 2.73 ± 0.02 eV, ΔE 0.72 ± 0.02 eV
* C.C/N=C/N(C)C=N, Ea = 3.99 ± 0.09 eV, ΔE 0.37 ± 0.02 eV
* C/N=C/N(C)CCN, Ea = 4.76 ± 0.02 eV, ΔE 0.23 ± 0.02 eV
Reactions of Fn1cccc1.OC1(S)C=C1Br
* O[C@]1(S[C@@H]2C=CCN2F)C=C1Br, Ea = 1.40 ± 0.04 eV, ΔE -0.58 ± 0.04 eV
Reactions of CC1=NNC1C.S=c1ocno1
* CC1=N[NH+](/C=N\OC([O-])=S)C1C, Ea = 1.26 ± 0.04 eV, ΔE 0.60 ± 0.04 eV
Reactions of CBC(CC)CS
* C=CCC.CBS, Ea = 0.95 ± 0.02 eV, ΔE -0.11 ± 0.02 eV
* BC.CC/C=C\S, Ea = 1.24 ± 0.02 eV, ΔE 1.36 ± 0.02 eV
* CBSCCCC, Ea = 1.96 ± 0.02 eV, ΔE -1.10 ± 0.02 eV
* CCCB(C)CS, Ea = 2.13 ± 0.02 eV, ΔE -0.58 ± 0.02 eV
* C=C(BC)CC.S, Ea = 2.72 ± 0.02 eV, ΔE 0.66 ± 0.02 eV
Reactions of C=CCCC(C)(Cl)SCC
* C=CCCC(=C)SCC.Cl, Ea = 1.66 ± 0.03 eV, ΔE 0.78 ± 0.03 eV
* C=CC/C=C(\C)SCC.Cl, Ea = 1.72 ± 0.03 eV, ΔE 0.77 ± 0.03 eV
* C=CCC(C)(CCl)SCC, Ea = 2.76 ± 0.03 eV, ΔE 0.10 ± 0.03 eV
* C=C.C=CCCC(C)(S)Cl, Ea = 3.36 ± 0.03 eV, ΔE 1.14 ± 0.03 eV
Reactions of CN(CN)NC[SiH2]O
* C=N.CN(CN)[SiH2]O, Ea = 1.76 ± 0.02 eV, ΔE -0.76 ± 0.02 eV
* CNCN.N=C[SiH2]O, Ea = 2.55 ± 0.02 eV, ΔE 0.03 ± 0.02 eV
* CN(CN)[NH+](C)[SiH2][O-], Ea = 3.24 ± 0.02 eV, ΔE 0.46 ± 0.03 eV
* CN([CH-]N)[NH2+]C[SiH2]O, Ea = 3.25 ± 0.02 eV, ΔE 2.80 ± 0.02 eV
Reactions of N[C@@H](C(=O)F)[C@H](N)P
* F.N[C@H]1C(=O)N[C@@H]1P, Ea = 1.96 ± 0.02 eV, ΔE 0.68 ± 0.02 eV
* N/C=C(/O)F.N=CP, Ea = 2.07 ± 0.02 eV, ΔE 1.97 ± 0.02 eV
* N/C=C(\O)F.N=CP, Ea = 2.19 ± 0.02 eV, ΔE 1.83 ± 0.02 eV
* N/C=C(\O)F.NC=P, Ea = 2.23 ± 0.03 eV, ΔE 1.55 ± 0.03 eV
* N=CC(N)C(=O)F.P, Ea = 2.56 ± 0.02 eV, ΔE 1.00 ± 0.02 eV
* F.NC(=C=O)C(N)P, Ea = 2.77 ± 0.02 eV, ΔE 1.55 ± 0.02 eV
* N/C(=C(/O)F)C(N)P, Ea = 3.59 ± 0.02 eV, ΔE 0.98 ± 0.03 eV
Reactions of CC(C)=CON(C)C
* C=NC.CC(C)C=O, Ea = 1.17 ± 0.03 eV, ΔE -1.03 ± 0.02 eV
* CN(C)C(C)(C)C=O, Ea = 1.29 ± 0.09 eV, ΔE -1.64 ± 0.02 eV
Reactions of C=CC(=C)C(C)Br
* Br.C=CC(=C)C=C, Ea = 2.17 ± 0.02 eV, ΔE 0.92 ± 0.02 eV
* C=C[C@]1(C)C[C@@H]1Br, Ea = 3.25 ± 0.09 eV, ΔE 0.45 ± 0.02 eV
* C=C=CC.C=CBr, Ea = 3.33 ± 0.02 eV, ΔE 1.81 ± 0.02 eV
* C=C/C(C)=C(\C)Br, Ea = 3.72 ± 0.03 eV, ΔE -0.06 ± 0.02 eV
Reactions of C=C1C=C([O-])C12OSN=[S+]2
* C=C1C=C2OS3=NSC12O3, Ea = 0.36 ± 0.09 eV, ΔE 0.35 ± 0.09 eV
* C=C(C=C=O)C(=O)SN=S, Ea = 0.81 ± 0.09 eV, ΔE -1.45 ± 0.09 eV
* C=C=C/C([O-])=C1/O[S+]=NS1, Ea = 1.27 ± 0.09 eV, ΔE 0.15 ± 0.09 eV
Reactions of CC1=CCC(N)=N1
* CC1=NC(N)C=C1, Ea = 1.56 ± 0.02 eV, ΔE 0.41 ± 0.02 eV
* CC1=NC(N)=CC1, Ea = 1.62 ± 0.02 eV, ΔE 0.18 ± 0.02 eV
* CC1=NC(=N)CC1, Ea = 3.73 ± 0.02 eV, ΔE -0.04 ± 0.02 eV
* C/C=C(/C)N=C=N, Ea = 4.14 ± 0.02 eV, ΔE 0.79 ± 0.02 eV
Reactions of CCC1=CCC1CCF
* C=C/C(=C/CCF)CC, Ea = 1.58 ± 0.03 eV, ΔE -0.35 ± 0.03 eV
* C=C/C(=C\CCF)CC, Ea = 1.74 ± 0.03 eV, ΔE -0.33 ± 0.03 eV
* C=CF.CCC1=CCC1, Ea = 2.69 ± 0.03 eV, ΔE 1.13 ± 0.03 eV
* C=CC1CC=C1CC.F, Ea = 2.74 ± 0.03 eV, ΔE 0.54 ± 0.03 eV
* CC/C=C/C/C=C\CF, Ea = 3.20 ± 0.09 eV, ΔE -0.10 ± 0.03 eV
* CC=C=CCCCCF, Ea = 4.50 ± 0.03 eV, ΔE 0.28 ± 0.03 eV